Computed reactions, easiest found (electronic energies, gas phase; products apart; closed-shell steps only; ±3 kJ/mol)

BN1SCS[C@@](C)(O)[C@]1(C)Cl
1. BN(SCS)C(C)(Cl)C(C)=O; ΔE = 39 kJ/mol, activation energy 220 kJ/mol
2. BN1SCSC(=O)C1(C)Cl.C; ΔE = 34 kJ/mol, activation energy 373 kJ/mol  (loss of methane)
COCCOC(=N)CCF
1. C=COC.NC(=O)CCF; ΔE = -13 kJ/mol, activation energy 247 kJ/mol
2. C=CC(=N)OCCOC.F; ΔE = 45 kJ/mol, activation energy 259 kJ/mol  (loss of hydrogen fluoride)
3. COCCO.N#CCCF; ΔE = 41 kJ/mol, activation energy 262 kJ/mol
4. COCCO/C(N)=C/CF; ΔE = 35 kJ/mol, activation energy 296 kJ/mol  ([1,3] hydrogen shift)